Computed reactions, easiest found (gas phase, no zero-point energy; reactants and products apart; closed-shell steps only)

Reactant: C/N=C(\Cl)SSCCO
Product: C/N=C(\Cl)OCCSS
Reaction energy: +3.5 ± 0.6 kcal/mol
Barrier: 60.2 ± 0.6 kcal/mol

Reactant: C/N=C(\Cl)SSCCO
Product: C=CSS/C(Cl)=N/C.O
Reaction energy: +16.3 ± 0.6 kcal/mol
Barrier: 68.8 ± 0.6 kcal/mol

Reactant: C/N=C(\Cl)SSCCO
Product: C/N=C(/S)Cl.OCC=S
Reaction energy: +29.5 ± 0.6 kcal/mol
Barrier: 78.9 ± 0.6 kcal/mol

Reactant: CC=C=C=C(Cl)[SiH2]C
Product: CC#CC#C[SiH2]C.Cl
Reaction energy: +9.6 ± 0.6 kcal/mol
Barrier: 52.1 ± 0.6 kcal/mol

Reactant: CC=C=C=C(Cl)[SiH2]C
Product: C=CC#CC(Cl)[SiH2]C
Reaction energy: -3.6 ± 0.6 kcal/mol
Barrier: 66.4 ± 0.6 kcal/mol

Reactant: CC=C=C=C(Cl)[SiH2]C
Product: CC=C=C=C=[SiH]C.Cl
Reaction energy: +37.1 ± 0.6 kcal/mol
Barrier: 67.3 ± 2.1 kcal/mol

Reactant: CC=C=C=C(Cl)[SiH2]C
Product: CC(C)C#CC(=[SiH2])Cl
Reaction energy: +22.3 ± 0.6 kcal/mol
Barrier: 89.0 ± 0.6 kcal/mol

Reactant: C=C(C)CB(C)C(C)=O
Product: C=C1C[B-]2(C)[OH+]C2(C)C1
Reaction energy: -5.3 ± 0.6 kcal/mol
Barrier: 35.0 ± 0.6 kcal/mol

Reactant: C=C(C)CB(C)C(C)=O
Product: C=C(C)C.C=C1OB1C
Reaction energy: +18.6 ± 0.6 kcal/mol
Barrier: 39.3 ± 0.6 kcal/mol

Reactant: CC1=NCC(F)C1=S
Product: CC1=NC=CC1=S.F
Reaction energy: +10.4 ± 0.6 kcal/mol
Barrier: 64.9 ± 0.6 kcal/mol

Reactant: CC1=NCC(F)C1=S
Product: CC1=C([S-])C(F)C=[NH+]1
Reaction energy: +22.7 ± 0.6 kcal/mol
Barrier: 68.4 ± 0.6 kcal/mol

Reactant: CC1=NCC(F)C1=S
Product: C=C1N2C[C@@H](F)[C@@]12S
Reaction energy: +53.2 ± 0.6 kcal/mol
Barrier: 70.2 ± 2.1 kcal/mol

Reactant: CC1=NCC(F)C1=S
Product: CC1=C(S)C(F)C=N1
Reaction energy: +6.1 ± 0.6 kcal/mol
Barrier: 72.0 ± 0.6 kcal/mol

Reactant: CC1=NCC(F)C1=S
Product: C=C1NCC(F)C1=S
Reaction energy: +7.8 ± 0.6 kcal/mol
Barrier: 73.9 ± 0.6 kcal/mol

Reactant: CC1=NCC(F)C1=S
Product: CC(=C=S)/N=C\CF
Reaction energy: +29.9 ± 0.6 kcal/mol
Barrier: 102.9 ± 0.6 kcal/mol

Reactant: C=C=C1OC(=S)N[C@@H]1[C@@H](N)O
Product: C=C=C1OC(=S)NC1C=O.N
Reaction energy: +16.3 ± 0.8 kcal/mol
Barrier: 45.9 ± 0.8 kcal/mol

Reactant: C=C=C1OC(=S)N[C@@H]1[C@@H](N)O
Product: C=C=C1OC(=S)NC1C=N.O
Reaction energy: +16.9 ± 0.8 kcal/mol
Barrier: 62.0 ± 0.8 kcal/mol

Reactant: C=C=C1OC(=S)N[C@@H]1[C@@H](N)O
Product: C=C=C1CNC(=S)O1.NC=O
Reaction energy: +5.1 ± 0.8 kcal/mol
Barrier: 62.5 ± 0.8 kcal/mol

Reactant: C=C=C1OC(=S)N[C@@H]1[C@@H](N)O
Product: C=C=c1oc(=S)[nH]/c1=C\N.O
Reaction energy: +12.4 ± 0.8 kcal/mol
Barrier: 62.9 ± 0.8 kcal/mol

Reactant: CC(S)CPCC(=N)N
Product: C=C(N)N.CC(S)C=P
Reaction energy: +35.2 ± 0.6 kcal/mol
Barrier: 46.2 ± 0.6 kcal/mol

Reactant: CC(S)CPCC(=N)N
Product: CC(S)CPC=C(N)N
Reaction energy: +3.7 ± 0.6 kcal/mol
Barrier: 62.4 ± 0.7 kcal/mol

Reactant: CC(S)CPCC(=N)N
Product: CC(S)CP/C=C(\[NH-])[NH3+]
Reaction energy: +44.4 ± 0.7 kcal/mol
Barrier: 71.5 ± 0.6 kcal/mol

Reactant: CC(S)CPCC(=N)N
Product: CC=S.CPCC(=N)N
Reaction energy: +20.7 ± 0.6 kcal/mol
Barrier: 86.0 ± 2.1 kcal/mol

Reactant: CC(S)CPCC(=N)N
Product: CC(C)SPCC(=N)N
Reaction energy: -11.7 ± 0.6 kcal/mol
Barrier: 87.8 ± 0.6 kcal/mol

Reactant: CC(S)CPCC(=N)N
Product: C.N=C(N)CPCC=S
Reaction energy: +19.9 ± 0.6 kcal/mol
Barrier: 89.7 ± 2.1 kcal/mol

Reactant: CC(S)CPCC(=N)N
Product: CPCC(C)S.N=C=N
Reaction energy: +22.4 ± 0.6 kcal/mol
Barrier: 96.2 ± 0.6 kcal/mol

Reactant: C=NC/C=C/N.COCC(=O)F
Product: C=NC[C@@H](C=N)[C@@](O)(F)COC
Reaction energy: -12.2 ± 0.8 kcal/mol
Barrier: 13.4 ± 0.8 kcal/mol

Reactant: C=NC/C=C/N.COCC(=O)F
Product: COCC(O)(F)C/N=C\C=C\N
Reaction energy: -20.3 ± 0.8 kcal/mol
Barrier: 41.6 ± 0.8 kcal/mol

Reactant: C=NC/C=C/N.COCC(=O)F
Product: C=NC[C@@H](C=N)O[C@H](F)COC
Reaction energy: +3.3 ± 0.8 kcal/mol
Barrier: 53.2 ± 0.8 kcal/mol

Reactant: C=C=C(C)C1(C)BON1
Product: B=O.C=C=C(C)C(C)=N
Reaction energy: -44.6 ± 0.6 kcal/mol
Barrier: 26.9 ± 0.6 kcal/mol

Reactant: C=C=C(C)C1(C)BON1
Product: BONC(=C)C(C)=C=C
Reaction energy: +7.5 ± 0.6 kcal/mol
Barrier: 46.6 ± 0.6 kcal/mol

Reactant: C=C=C(C)C1(C)BON1
Product: C=C=C(C)/C(C)=[N+]1/[BH2-]O1
Reaction energy: +0.7 ± 0.6 kcal/mol
Barrier: 72.2 ± 0.6 kcal/mol